Calculated reaction path (gas phase, no zero-point energy; machine-learned potential, ±0.6 kcal/mol)

CN=C=C=NN=C=O → C/N=C(/C#N)N=C=O ([1,3] shift of a group)

11
reactant, positions in Å
C -0.3 2.5 1.1
N 0.9 1.6 0.8
C 0.8 0.5 0.3
C 0.5 -0.6 -0.2
N 0.8 -1.7 -0.7
N -0.4 -2.4 -1.1
C -0.3 -3.5 -1.6
O -0.4 -4.6 -2.1
H -0.3 2.7 2.1
H -1.2 2.0 0.8
H -0.1 3.4 0.6

11
transition state, 17.8 kcal/mol above the reactant
C -0.5 2.0 0.8
N 0.7 1.3 0.3
C 1.2 0.4 -0.2
C 2.0 -0.6 -0.7
N 1.7 -1.7 -1.1
N -0.4 -1.5 -0.7
C -0.9 -2.6 -0.7
O -1.5 -3.7 -0.7
H -0.7 1.6 1.8
H -1.3 1.7 0.1
H -0.3 3.0 0.7

11
product, -70.6 kcal/mol relative to the reactant
C -0.3 1.7 0.8
N 0.8 0.8 0.4
C 0.5 -0.3 -0.1
C 1.6 -1.1 -0.6
N 2.4 -1.9 -0.9
N -0.8 -0.7 -0.4
C -1.2 -1.8 -0.9
O -1.6 -2.7 -1.3
H -0.1 1.9 1.9
H -1.3 1.3 0.6
H -0.1 2.7 0.3

Bond lengths, start to saddle to product (Å; atoms in order): N5-N6 1.40, 2.13, 3.42; C3-N6 3.50, 2.54, 1.40